Substituent effects on [R]CC(=O)Cl with hydrazine, calculated (gas phase, electronic energies; reactants and products apart; lowest routes found; machine-learned potential)

R = phenoxy: NN.O=C(Cl)COc1ccccc1 → Cl.NNC(=O)COc1ccccc1

R,barrier / kJ/mol,reaction energy / kJ/mol
formyl,15 ± 2,-79 ± 2
cyclobutyl,20 ± 3,-60 ± 3
cyclopropyl,20 ± 3,-62 ± 3
H,21 ± 2,-64 ± 2
bromo,27 ± 2,-79 ± 2
chloromethyl,28 ± 2,-71 ± 2
ethyl,32 ± 2,-63 ± 2
phenoxy,34 ± 4,-78 ± 4
4-methylphenyl,40 ± 4,-66 ± 4
tert-butyl,49 ± 3,-64 ± 3
methoxymethyl,57 ± 3,-71 ± 3